Calculated reactions, lowest barriers found (gas phase, electronic energies; reactants and products apart; closed-shell steps only)

Reactant: NC(O)SSS.NCC1=CNC1
Product: NC[C@H]1CN[C@@H]1SSS[C@@H](N)O
Barrier: 70 ± 4 kJ/mol
Reaction energy: -136 ± 4 kJ/mol

Reactant: NC(O)SSS.NCC1=CNC1
Product: NC[C@H]1CN[C@@H]1O[C@H](N)SSS
Barrier: 103 ± 4 kJ/mol
Reaction energy: -107 ± 4 kJ/mol

---

Reactant: CO/C(C)=C1/OCNN1C
Product: C=NN(C)/C(O)=C(/C)OC
Barrier: 192 ± 3 kJ/mol
Reaction energy: 11 ± 3 kJ/mol

Reactant: CO/C(C)=C1/OCNN1C
Product: C=NN(C)C(=O)C(C)OC
Barrier: 234 ± 3 kJ/mol
Reaction energy: -90 ± 3 kJ/mol

---

Reactant: C#CC(C)CS
Product: C=C=CC.C=S
Barrier: 184 ± 2 kJ/mol
Reaction energy: 113 ± 2 kJ/mol

Reactant: C#CC(C)CS
Product: C=C1SCC1C
Barrier: 285 ± 9 kJ/mol
Reaction energy: -72 ± 2 kJ/mol

Reactant: C#CC(C)CS
Product: CC1C/C1=C\S
Barrier: 333 ± 2 kJ/mol
Reaction energy: 13 ± 2 kJ/mol

Reactant: C#CC(C)CS
Product: C=C1[C@H](C)[C@H]1S
Barrier: 340 ± 9 kJ/mol
Reaction energy: 20 ± 2 kJ/mol

Reactant: C#CC(C)CS
Product: C#CCC.C=S
Barrier: 345 ± 2 kJ/mol
Reaction energy: 115 ± 2 kJ/mol